Calculated relative energies of isomers, kJ/mol (gas phase, no zero-point energy; best shapes found; from a machine-learned potential, ±2 kJ/mol)

O=C=N/C=C/F < N=CC(F)=C=O < O=C1NC=C1F < OC1=NC=C1F
0, 113, 116, 248

---

C/C=C/C(=N)CCl < CC=C=C(N)CCl < CC1C=C(CCl)N1
0, 71, 76

---

CCC(=O)ONC < CCC1(O)ON1C < C/C=C(\O)ONC
0, 86, 103

---

O=c1cc(CCO)cc[nH]1 < OCCc1ccnc(O)c1 < O=C1C=C(CCO)CC=N1 < O=C1CC(CCO)=CC=N1 < O[C@H]1C=C2CCO[C@@H]2C=N1
0, 3, 98, 99, 160

---

O=C(O)CNC(F)F < OC(O)=CNC(F)F < OC1(O)CN1C(F)F
0, 98, 160

---

C/C=C/N(O)[C@H]1CCN[C@@H]1C < C=CC(CCN)N(O)/C=C/C < C/C=C/N1O[C@H](C)[C@@H]1CCN
0, 62, 76